Calculated reactions (gas phase, no zero-point energy; closed-shell steps only; ±0.04 eV)

{"reactant": "O=C(O)C[SiH2]OCOC(F)(F)F", "reactions_ev": [{"product": "O=C(O)C[SiH3].O=COC(F)(F)F", "barrier": 3.15}, {"product": "O.O=C=C[SiH2]OCOC(F)(F)F", "barrier": 3.24, "type": "loss of water"}, {"product": "C[SiH2]OCOC(F)(F)F.O=C=O", "barrier": 3.27, "type": "loss of carbon dioxide"}, {"product": "OC[SiH2]OCOC(F)(F)F.[C-]#[O+]", "barrier": 4.7, "type": "loss of carbon monoxide"}]}